Retro-[4+2] cycloaddition, calculated (electronic energies, gas phase; products apart; closed-shell steps only; from a machine-learned potential, ±0.6 kcal/mol)

reaction energy, barrier in kcal/mol
CC1C=C=CN(C#CCl)O1>>C#C/C=N\C#CCl.CC=O  -43.4  8.0
CNC1CC(C)=NCS1>>C=NC(=C)C.CNC=S  26.8  39.9
NC1N=C=C(Cl)ON1>>N#CC(=O)Cl.N=CN  -77.2  4.9
CC1=CN2C[C@@H]1C[C@H]2S>>C=CS.CC1=CCN=C1  12.3  34.8
CCN1C=C(O)CCO1>>C=C(O)/C=N/CC.C=O  -11.6  20.9
CC1(ON)CC=CCO1>>C=CC=C.CC(=O)ON  8.5  51.1